Calculated reactions, lowest barriers found (gas phase, electronic energies; relative to separate molecules; products apart, ions in contact; closed-shell steps only; machine-learned potential)

N#C/C=C\c1ccccc1.O
1. N=C(O)/C=C\c1ccccc1; barrier 58.2 ± 0.8 kcal/mol, ΔE = -4.8 ± 0.8 kcal/mol
2. N#CC(O)Cc1ccccc1; barrier 66.3 ± 0.8 kcal/mol, ΔE = -7.9 ± 0.8 kcal/mol
3. N#C/C=C\C1=CC(O)CC=C1; barrier 73.7 ± 0.8 kcal/mol, ΔE = 21.1 ± 0.8 kcal/mol

---

C=C(C)C(F)c1ccccc1
1. C[C@@]12C[C@H]3C=C[C@@]1(C=C3)[C@H]2F; barrier 73.8 ± 0.8 kcal/mol, ΔE = 68.2 ± 0.9 kcal/mol
2. C=C(C)/C(F)=C1/C=CC=CC1; barrier 100.1 ± 2.2 kcal/mol, ΔE = 28.2 ± 0.8 kcal/mol

---

CS(=O)C(O)c1ccccc1
1. C[S+](O)[C-](O)c1ccccc1; barrier 53.7 ± 0.8 kcal/mol, ΔE = 31.6 ± 0.8 kcal/mol
2. [CH2-][S+](O)C(O)c1ccccc1; barrier 55.0 ± 0.8 kcal/mol, ΔE = 31.3 ± 0.8 kcal/mol
3. [CH2-][S+]1OC2CC=CC=C2C1O; barrier 99.1 ± 0.9 kcal/mol, ΔE = 54.4 ± 0.8 kcal/mol
4. [CH2-][S+]1OC2C=CC=CC2C1O; barrier 99.3 ± 0.8 kcal/mol, ΔE = 54.9 ± 0.8 kcal/mol

---

NC(=O)C(N)c1ccccc1
1. N/C=C1\C=CC=CC1.N=C=O; barrier 71.2 ± 0.8 kcal/mol, ΔE = 44.7 ± 0.8 kcal/mol
2. N=C=O.NCc1ccccc1; barrier 87.1 ± 0.8 kcal/mol, ΔE = 18.9 ± 0.8 kcal/mol
3. N=CC(N)=O.c1ccccc1; barrier 107.2 ± 0.8 kcal/mol, ΔE = 20.5 ± 0.8 kcal/mol

---

CN(C)Cc1ccccc1
1. C=C1C=CC=CC1.C=NC; barrier 73.3 ± 0.7 kcal/mol, ΔE = 46.2 ± 0.7 kcal/mol
2. CN(C)C=C1C=CCC=C1; barrier 96.6 ± 0.7 kcal/mol, ΔE = 26.2 ± 0.7 kcal/mol
3. CNCc1ccccc1C; barrier 105.8 ± 0.7 kcal/mol, ΔE = -6.0 ± 0.7 kcal/mol
4. CN(C)CC1=C=CC=CC1; barrier 109.0 ± 0.7 kcal/mol, ΔE = 75.6 ± 0.7 kcal/mol

---

OCCC([SiH3])c1ccccc1
1. [SiH3][C@@H]1CCO[C@]12C=CC=CC2; barrier 70.0 ± 0.8 kcal/mol, ΔE = 24.6 ± 0.8 kcal/mol
2. C=O.CC([SiH3])c1ccccc1; barrier 89.9 ± 2.2 kcal/mol, ΔE = 19.3 ± 0.8 kcal/mol
3. O[C@@H]1C[C@H]([SiH3])C2=CCC=C[C@@H]21; barrier 97.5 ± 2.2 kcal/mol, ΔE = 16.4 ± 0.8 kcal/mol

---

O=[N+]([O-])[C@@H](c1ccccc1)[C@H]1CO1
1. O=CCO/[N+]([O-])=C/c1ccccc1; barrier 49.4 ± 0.9 kcal/mol, ΔE = -4.1 ± 0.9 kcal/mol
2. O=NO[C@H]1C=CC=C/C1=C\[C@H]1CO1; barrier 51.2 ± 0.9 kcal/mol, ΔE = 30.7 ± 0.9 kcal/mol
3. O=[N+]=O.[O-]C/C=C/c1ccccc1; barrier 57.3 ± 2.2 kcal/mol, ΔE = 54.5 ± 2.2 kcal/mol
4. O=[N+]([O-])OC/C=C\c1ccccc1; barrier 58.7 ± 2.2 kcal/mol, ΔE = 12.2 ± 0.9 kcal/mol
5. O=NOCO/C=C/c1ccccc1; barrier 66.1 ± 0.9 kcal/mol, ΔE = -8.9 ± 0.9 kcal/mol
6. [O-]/[N+](O)=C(/c1ccccc1)C1CO1; barrier 67.7 ± 0.9 kcal/mol, ΔE = 10.4 ± 0.9 kcal/mol

---

CP(C)Cc1ccccc1
1. CP1CC2=CCC=CC2C1; barrier 91.3 ± 0.7 kcal/mol, ΔE = 18.8 ± 0.7 kcal/mol
2. CP(C)C=C1C=CCC=C1; barrier 98.7 ± 0.7 kcal/mol, ΔE = 27.2 ± 0.7 kcal/mol
3. CP(C)CC1=C=CC=CC1; barrier 110.8 ± 0.7 kcal/mol, ΔE = 75.7 ± 0.7 kcal/mol
4. CP1C[C@@H]2C=CC=C[C@H]2C1; barrier 114.0 ± 0.8 kcal/mol, ΔE = 21.8 ± 0.7 kcal/mol

---

C#CC(NC(C)=O)c1ccccc1
1. CC(=O)NC1=C2C=CC=CC2C=C1; barrier 67.7 ± 0.9 kcal/mol, ΔE = -7.0 ± 0.9 kcal/mol
2. C=C1C(c2ccccc2)N1C(C)=O; barrier 80.2 ± 0.9 kcal/mol, ΔE = 9.3 ± 0.9 kcal/mol

---

C=CCC(B(O)O)c1ccccc1
1. OB1OCCCC1c1ccccc1; barrier 74.2 ± 0.9 kcal/mol, ΔE = -8.5 ± 0.9 kcal/mol
2. C=CC[C@@H]1B(O)O[C@H]2CC=CC=C21; barrier 86.7 ± 0.9 kcal/mol, ΔE = 27.4 ± 0.9 kcal/mol

---

O=[N+]([O-])C(c1ccccc1)C(F)F
1. O=NOC1C=CC=C/C1=C/C(F)F; barrier 56.0 ± 0.9 kcal/mol, ΔE = 31.4 ± 0.9 kcal/mol
2. O=NOC(c1ccccc1)C(F)F; barrier 61.6 ± 0.9 kcal/mol, ΔE = 0.1 ± 0.9 kcal/mol
3. [O-]/[N+](O)=C(\c1ccccc1)C(F)F; barrier 64.8 ± 0.9 kcal/mol, ΔE = 11.8 ± 0.9 kcal/mol
4. O=[N+]([O-])[C@@H](F)[C@@H](F)c1ccccc1; barrier 79.4 ± 0.9 kcal/mol, ΔE = 8.0 ± 0.9 kcal/mol
5. [O-]/[N+](=C\C(F)F)Oc1ccccc1; barrier 90.2 ± 1.0 kcal/mol, ΔE = 24.6 ± 0.9 kcal/mol
6. [O-]/[N+](=C\c1ccccc1)OC(F)F; barrier 90.7 ± 0.9 kcal/mol, ΔE = 9.9 ± 0.9 kcal/mol

---

CS(=O)C(OC(F)(F)F)c1ccccc1
1. C[S+]1OC2C=CC=CC2[C-]1OC(F)(F)F; barrier 92.1 ± 1.1 kcal/mol, ΔE = 64.0 ± 1.1 kcal/mol
2. [CH2-][S+]1OC2C=CC=CC2C1OC(F)(F)F; barrier 94.2 ± 1.1 kcal/mol, ΔE = 53.5 ± 1.1 kcal/mol